Reactions found by calculation (gas phase, electronic energies; reactants and products apart; closed-shell steps only)

reactant: CN/[CH:1]=C/[C:2](=O)[CH2:3]N=[O:4]
product: CN[CH:1](C=[C:2]=O)[O:4]N=[CH2:3]
bonds: broken C2-C3; formed C1-O4
barrier: 156 ± 3 kJ/mol
reaction energy: 21 ± 3 kJ/mol

reactant: CN/C=[CH:1]/[C:2](=O)[CH2:3]N=[O:4]
product: CNC=[C:1]=[C:2]=O.N(=[CH2:3])[OH:4]
bonds: broken C1-H5, C2-C3; formed O4-H5
barrier: 168 ± 3 kJ/mol
reaction energy: 88 ± 3 kJ/mol

reactant: CN/C=C/C(=[O:1])[CH2:2]N=O
product: CN/C=C/C([OH:1])=[CH:2]\N=O
bonds: broken C2-H3; formed O1-H3
barrier: 223 ± 3 kJ/mol
reaction energy: 14 ± 3 kJ/mol

reactant: CN/C=C/C(=O)[CH2:1]N=[O:2]
product: CN/C=C/C(=O)/[CH:1]=N\[OH:2]
bonds: broken C1-H3; formed O2-H3
barrier: 236 ± 3 kJ/mol
reaction energy: -56 ± 3 kJ/mol

reactant: C[NH:1]/C=[CH:2]/C(=O)CN=O
product: C/[N:1]=C/[CH2:2]C(=O)CN=O
bonds: broken N1-H3; formed C2-H3
barrier: 250 ± 3 kJ/mol
reaction energy: 30 ± 3 kJ/mol

reactant: NC(=[CH2:1])[CH:2]1C(=[S:4])[CH2:3]1
product: NC1=[CH:2]C(=[CH2:3])[S:4][CH2:1]1
bonds: broken C2-C3; formed C1-S4
barrier: 85 ± 2 kJ/mol
reaction energy: -166 ± 2 kJ/mol

reactant: C=C(C1C[C:2]1=S)[NH2:1]
product: C=C1[C@@H]2C[C@:2]2([S-])[NH2+:1]1
bonds: formed N1-C2
barrier: 111 ± 2 kJ/mol
reaction energy: 106 ± 2 kJ/mol

reactant: NC(=[CH2:1])[CH:2]1[CH2:3][C:4]1=S
product: N/C([CH3:1])=[CH:2]/[CH:3]=[C:4]=S
bonds: broken C2-C4, C3-H5; formed C1-H5
barrier: 191 ± 2 kJ/mol
reaction energy: -76 ± 2 kJ/mol

reactant: C=C(N)[CH:1]1C[C:2]1=[S:3]
product: C=C(N)[C@:1]12C[C@H:2]1[S:3]2
bonds: broken C1-H4; formed C1-S3, C2-H4
barrier: 231 ± 2 kJ/mol
reaction energy: 26 ± 2 kJ/mol

reactant: S=C1CC1C(=[CH2:1])[NH2:2]
product: S=C1CC1C([CH3:1])=[NH:2]
bonds: broken N2-H3; formed C1-H3
barrier: 262 ± 2 kJ/mol
reaction energy: -22 ± 2 kJ/mol

reactant: C=C(N)[CH:1]1[CH2:2][C:3]1=S
product: C=C(N)[C:1](=[CH2:2])[CH:3]=S
bonds: broken C1-H4, C2-C3; formed C3-H4
barrier: 288 ± 9 kJ/mol
reaction energy: -73 ± 2 kJ/mol

reactant: SC1=C[S:1][CH2:2][NH:3][O:4]1
product: SC(C=[S:1])=[O:4].[CH2:2]=[NH:3]
bonds: broken S1-C2, N3-O4
barrier: 78 ± 2 kJ/mol
reaction energy: -46 ± 2 kJ/mol

reactant: C1NOC([SH:1])=[CH:2]S1
product: C1NOC(=[S:1])[CH2:2]S1
bonds: broken S1-H3; formed C2-H3
barrier: 213 ± 2 kJ/mol
reaction energy: -26 ± 2 kJ/mol

reactant: S[C:1]1=C[S:2][CH2:3][NH:4]O1
product: S[CH:1](C=[S:2])O[N:4]=[CH2:3]
bonds: broken S2-C3, N4-H5; formed C1-H5
barrier: 241 ± 2 kJ/mol
reaction energy: 48 ± 2 kJ/mol

reactant: C[C@@H]1[N:1]([SH:2])[O:3][C@:4]1(C)[Br:5]
product: CC([N:1]=[S:2])[C:4](C)=[O:3].[BrH:5]
bonds: broken N1-O3, S2-H6, C4-Br5; formed Br5-H6
barrier: 68 ± 2 kJ/mol
reaction energy: -70 ± 9 kJ/mol

reactant: C[C@H:1]1[N:2](S)[O:3][C@@:4]1(C)Br
product: C/[CH:1]=[N:2]/S.C[C:4](Br)=[O:3]
bonds: broken C1-C4, N2-O3
barrier: 107 ± 9 kJ/mol
reaction energy: -152 ± 2 kJ/mol

reactant: C[C@@H]1[C@](C)(Br)[O:3][N:1]1[SH:2]
product: C[C@H]([C@](C)(Br)[OH:3])[N:1]=[S:2]
bonds: broken N1-O3, S2-H4; formed O3-H4
barrier: 169 ± 2 kJ/mol
reaction energy: -121 ± 9 kJ/mol

reactant: C/C=N/[NH:2][CH:3]=O.CC(F)O[NH2:1]
product: C/C=N/[NH2:2].CC(F)O[NH:1][CH:3]=O
bonds: broken N1-H4, N2-C3; formed N1-C3, H4-N2
barrier: 197 ± 3 kJ/mol
reaction energy: 22 ± 3 kJ/mol

reactant: C[C:3]1=C([SH:4])CC1.F/[CH:1]=[C:2]1/OC1=S
product: C[C@@:3]1([C@@H:1](F)[C@H:2]2OC2=S)CCC1=[S:4]
bonds: broken S4-H5; formed C1-C3, C2-H5
barrier: 84 ± 4 kJ/mol
reaction energy: -198 ± 4 kJ/mol

reactant: C[C:4]1=C([SH:5])CC1.F/[CH:1]=C1/[O:2][C:3]1=S
product: C[C:4]1([C:3](=S)C([CH2:1]F)=[O:2])CCC1=[S:5]
bonds: broken O2-C3, S5-H6; formed C1-H6, C3-C4
barrier: 93 ± 4 kJ/mol
reaction energy: -270 ± 4 kJ/mol

reactant: F/C=C1/O[C:1]1=[S:2].S[C:4]1=C([CH3:3])CC1
product: F/C=C1/O[C@@H:1]1[S:2][C@:4]1(S)CCC1=[CH2:3]
bonds: broken C3-H5; formed C1-H5, S2-C4
barrier: 117 ± 4 kJ/mol
reaction energy: -79 ± 4 kJ/mol

reactant: F/[CH:1]=[C:2]1/OC1=S.S[C:4]1=C([CH3:3])CC1
product: F[C@@H:1]([C@H:2]1OC1=S)[C@:4]1(S)CCC1=[CH2:3]
bonds: broken C3-H5; formed C1-C4, C2-H5
barrier: 134 ± 4 kJ/mol
reaction energy: -165 ± 4 kJ/mol

reactant: F/[CH:1]=[C:2]1/OC1=S.S[C:4]1=C([CH3:3])CC1
product: F[CH2:1][C@:2]1([C@:4]2(S)CCC2=[CH2:3])OC1=S
bonds: broken C3-H5; formed C1-H5, C2-C4
barrier: 148 ± 4 kJ/mol
reaction energy: -177 ± 4 kJ/mol